Loss of ammonia, calculated (gas phase, electronic energies; products apart; closed-shell steps only)

(barrier, reaction energy; kcal/mol)
NC1CCNCS1 | C1=CSCNC1.N | 77.0 ± 0.5 | 14.7 ± 0.5
NCCCCC1=CC1O | C=CCCC1=CC1O.N | 72.9 ± 0.7 | 14.1 ± 0.6
C/C=C/C1(/C(O)=C/CN)CC1 | C=CC(=O)C1(/C=C/C)CC1.N | 26.6 ± 0.8 | 6.4 ± 0.8
CN1C=CCCC1(N)F | CN1C=CCC=C1F.N | 80.5 ± 0.6 | 23.7 ± 0.6
CC(O)C(C)(C)ON | CC(=O)CC(C)O.N | 72.0 ± 2.1 | -35.4 ± 0.6
NNC(O)CF | N.NC(=O)CF | 60.7 ± 0.5 | -35.0 ± 0.4
NCSCC(N)CP | N.NCSC/C=C/P | 64.9 ± 0.6 | 14.8 ± 0.6
CC(C)SC(=C=S)C(C)(C)N | C=C(C)C(=C=S)SC(C)C.N | 73.7 ± 0.8 | 14.4 ± 0.8
C/C=N/CC(C)(C)N | C/C=N/C=C(C)C.N | 69.1 ± 0.6 | 12.1 ± 0.6
NCC(CN)SN | N.NCC(=S)CN | 60.0 ± 0.5 | 7.5 ± 0.5
CNC(N)/C(O)=C(\C)Cl | C/N=C/C(O)=C(\C)Cl.N | 53.1 ± 0.6 | 10.0 ± 0.6
CC(C)([SiH3])C(N)N | CC(C)([SiH3])C=N.N | 55.4 ± 0.5 | 11.4 ± 0.5